Calculated reactions, lowest barriers found (electronic energies, gas phase; closed-shell steps only; ±0.6 kcal/mol)

product, barrier, reaction energy (kcal/mol)

**FCc1ccccn1**
F/C=C1\C=CC=CN1	73	+26  (hydrogen shift)
F/C=C1\C=CCC=N1	88	+27  ([1,5] hydrogen shift)
C=C1C=CC(F)C=N1	97	+28  ([1,5] shift of a group)
FCC1=NC=C=CC1	114	+76
[C-]#[N+]/C(=C\C=C)CF	115	+50

---

**FC(F)(F)c1cccnc1-c1cccs1**
FC(F)=c1cccn/c1=C1\SC=CC1F	84	+56  ([1,5] shift of a group)
C=C=CC(=S)c1ncccc1C(F)(F)F	110	+48